Computed reactions, easiest found (gas phase, electronic energies; reactants and products apart; closed-shell steps only; from a machine-learned potential)

# B/C=C\C(C)S.O=C1N=CC=N1

| product | barrier (kJ/mol) | reaction energy (kJ/mol) |
|---|---|---|
| CC(S)/C=C\BN1CC=NC1=O | 8 ± 4 | -306 ± 4 |
| CC(S)/C=C\BOC1=NCC=N1 | 165 ± 4 | -256 ± 4 |
| CC1[SH+][BH2-]C2C3C=NC(=N3)OC12 | 205 ± 4 | 66 ± 4 |

# CC#C/N=C(\O)C(C)C=N

| product | barrier (kJ/mol) | reaction energy (kJ/mol) |
|---|---|---|
| CC=C=NC(=O)C(C)C=N | 116 ± 3 | -33 ± 3 |
| C#N.CC#C/N=C(\O)CC | 396 ± 3 | 34 ± 3 |

# S=CBC1CCC1

| product | barrier (kJ/mol) | reaction energy (kJ/mol) |
|---|---|---|
| S=CB1CCCC1 | 104 ± 2 | -131 ± 2 |
| C1CC(B2CS2)C1 | 115 ± 2 | -112 ± 2 |

# C#C[C@@](C)(CC)[C@H](C)[C@H](C)F

| product | barrier (kJ/mol) | reaction energy (kJ/mol) |
|---|---|---|
| C#CC(C)(CC)/C(C)=C\C.F | 258 ± 3 | 67 ± 3 |
| C=C1[C@H](C)[C@@]1(C)[C@H](C)[C@H](C)F | 426 ± 3 | 10 ± 3 |